Calculated reaction path (electronic energies, gas phase; ±0.6 kcal/mol)

COC(O)(CN)NN → COC(=O)CN.NN

Reactant (Å):
C 0.783 -1.515 -1.348
O -0.489 -1.083 -0.900
C -0.517 0.045 -0.076
O -1.774 0.068 0.527
C 0.503 0.004 1.059
N 0.420 -1.269 1.763
N -0.408 1.214 -0.945
N -0.366 2.438 -0.139
H 0.595 -2.334 -2.034
H 1.388 -1.869 -0.514
H 1.316 -0.730 -1.893
H -2.409 -0.037 -0.189
H 0.320 0.880 1.683
H 1.501 0.119 0.634
H -0.545 -1.448 2.009
H 0.942 -1.219 2.627
H 0.507 1.168 -1.381
H -0.697 3.157 -0.773
H -1.135 2.325 0.517

Transition state (Å), 37.0 kcal/mol above it:
C 1.061 -1.381 -1.168
O -0.323 -1.269 -0.879
C -0.685 -0.245 -0.008
O -1.977 -0.296 0.309
C 0.264 -0.044 1.168
N 0.297 -1.295 1.912
N -0.813 1.081 -0.885
N -0.054 2.250 -0.525
H 1.147 -2.116 -1.961
H 1.614 -1.722 -0.292
H 1.477 -0.430 -1.518
H -1.924 0.794 -0.478
H -0.135 0.796 1.745
H 1.270 0.219 0.839
H -0.657 -1.602 2.063
H 0.715 -1.152 2.820
H -0.597 0.846 -1.849
H -0.417 3.009 -1.092
H -0.328 2.471 0.427

Product (Å), at -3.1 kcal/mol:
C 1.000 -1.615 -0.898
O -0.415 -1.438 -0.784
C -0.913 -0.786 0.277
O -2.094 -0.548 0.316
C 0.017 -0.416 1.415
N 0.348 -1.628 2.165
N -0.402 1.651 -1.203
N -0.127 3.056 -1.315
H 1.140 -2.243 -1.772
H 1.399 -2.108 -0.017
H 1.484 -0.653 -1.060
H -1.364 1.478 -0.935
H -0.507 0.346 1.992
H 0.932 0.021 1.022
H -0.483 -1.992 2.610
H 1.003 -1.408 2.903
H -0.277 1.252 -2.123
H -0.963 3.571 -1.567
H 0.156 3.376 -0.401

Changing bonds at start, saddle and product (Å; atoms numbered as listed): C3–N7 1.46, 1.59, 2.90; O4–H12 0.96, 1.35, 2.49; N7–H12 2.48, 1.22, 1.01